Computed reactions and their energies (gas phase, electronic energies; reactants and products apart; closed-shell steps only; machine-learned potential)

C[C@@H]1C[C@]2(C)C[C@@H](C2)O1

| product | reaction energy (kcal/mol) | kind |
|---|---|---|
| C=COC(C)CC(=C)C | 10.8 ± 0.4 |  |
| C[C@@H](O)C[C@]1(C)C=CC1 | 13.1 ± 0.4 |  |
| C=C1C[C@@H](C)O[C@H](C)C1 | -9.7 ± 0.4 |  |

CSC(N)ON=C=O

| product | reaction energy (kcal/mol) | kind |
|---|---|---|
| CSC(N)=O.N#CO | -41.1 ± 0.6 |  |
| CSC1NC(O)=NO1 | -12.6 ± 0.6 |  |
| CSC=N.O=C=NO | 13.0 ± 0.6 |  |

CC/C(=C\Cl)OCC[SiH3]

| product | reaction energy (kcal/mol) | kind |
|---|---|---|
| C=C[SiH3].CCC(=O)CCl | 6.5 ± 0.6 |  |
| CC[C@@H]1OCC[SiH2][C@H]1Cl | -22.9 ± 0.6 |  |
| CCC(=O)C(Cl)CC[SiH3] | -20.4 ± 0.6 | [1,3] shift of a group |
| CC/C(=[C-]\Cl)[OH+]CC[SiH3] | 77.3 ± 0.6 | [1,3] hydrogen shift |

CCC1SCOC(=C=O)S1

| product | reaction energy (kcal/mol) | kind |
|---|---|---|
| C/C=C/SCOC(=S)C=O | -2.2 ± 0.7 |  |
| C=[S+]C(CC)SC([O-])=C=O | 39.8 ± 2.1 | ring opening |
| O=C[C@@]12CC[C@@H](SCO1)S2 | -21.1 ± 0.7 |  |
| C=[O+]C(=C=O)SC([S-])CC | 70.7 ± 2.1 | ring opening |
| CCC(SC#CO)SC=O | 16.1 ± 0.7 |  |

OCC1(Cl)COC=C1F

| product | reaction energy (kcal/mol) | kind |
|---|---|---|
| Cl.OCc1cocc1F | 2.6 ± 0.6 | loss of hydrogen chloride |
| OCC1=C(F)C(Cl)OC1 | -1.7 ± 0.6 | [1,3] shift of a group |
| C=O.FC1=C(Cl)COC1 | 24.6 ± 0.6 | loss of formaldehyde |
| F[C@@]12COC[C@]1(Cl)CO2 | -0.9 ± 0.6 |  |

CC1(N)OC=CO1

| product | reaction energy (kcal/mol) | kind |
|---|---|---|
| C=C(N)O/C=C\O | 14.8 ± 0.5 |  |
| C=C(N)OCC=O | 8.5 ± 0.5 |  |
| CC1(N)O[C]CO1 | 35.0 ± 0.5 | [1,2] hydrogen shift |

C=C=C=NSN.N=C=C1NN1

| product | reaction energy (kcal/mol) | kind |
|---|---|---|
| C=C([C]/N=[S+]/N)C([NH-])=C1NN1 | -14.5 ± 2.3 | addition |
| CC(=C=NSN)C(=N)C1=NN1 | -61.0 ± 0.8 | addition |

CCO[C@@H](N)[C@](C)(N)OC

| product | reaction energy (kcal/mol) | kind |
|---|---|---|
| CCO.COC(C)(N)C=N | 18.8 ± 0.7 | loss of ethanol |
| CCO[C@@H]([NH2+]C)[C@](C)(N)[O-] | 30.7 ± 0.7 | [1,4] shift of a group |
| C=C(OC)C(N)OCC.N | 19.0 ± 0.7 | loss of ammonia |